Calculated reactions, lowest barriers found (electronic energies, gas phase; reactants and products apart; machine-learned potential, ±3 kJ/mol)

Start: C/C(O)=C(/CF)CCl
→ C=C(CCl)C(C)=O.F: barrier 110 kJ/mol   energy change 4 kJ/mol  (loss of hydrogen fluoride)
→ C=C(O)C(=C)CF.Cl: barrier 153 kJ/mol   energy change 78 kJ/mol  (loss of hydrogen chloride)
→ C=C(CF)C(C)(O)Cl: barrier 171 kJ/mol   energy change 10 kJ/mol  ([1,3] shift of a group)
→ C=C(CF)C(C)=O.Cl: barrier 172 kJ/mol   energy change 37 kJ/mol  (loss of hydrogen chloride)
→ C=C(O)C(=C)CCl.F: barrier 269 kJ/mol   energy change 52 kJ/mol  (loss of hydrogen fluoride)

* * *

Start: CSCC#N.c1c[nH]cn1
→ CSCC1=N[C@@H]2C=N[C@H]1N2: barrier 167 kJ/mol   energy change 83 kJ/mol  ([4+2] cycloaddition)
→ CSCC(=N)C1C=NC=N1: barrier 188 kJ/mol   energy change 30 kJ/mol  (addition)
→ CS[C@@H](C#N)[C@@H]1C=NCN1: barrier 230 kJ/mol   energy change 26 kJ/mol  (addition)
→ N#CCSCC1N=CCN1: barrier 272 kJ/mol   energy change 10 kJ/mol  (addition)
→ N#CCSCC1C=NCN1: barrier 276 kJ/mol   energy change 29 kJ/mol  (addition)

* * *

Start: CCN=C=NCC(C)P
→ C=C.CC(P)CNC#N: barrier 212 kJ/mol   energy change 69 kJ/mol  (loss of ethylene)
→ C=N/C=N/CC.CC=P: barrier 219 kJ/mol   energy change 120 kJ/mol
→ C=CCN=C=NCC.P: barrier 304 kJ/mol   energy change 111 kJ/mol
→ C=C.CC(P)CN=C=N: barrier 316 kJ/mol   energy change 84 kJ/mol  (loss of ethylene)